Isomers by computed energy, kcal/mol (gas phase, electronic energies; best shapes found; ±0.6 kcal/mol)

isomer,energy
CCC(=O)CCCl,0.0
C=C(OC)C(C)Cl,20.8
C=C(CCCl)OC,21.1

isomer,energy
N#C[C@@H]1O[C@]12C=C[CH-][NH+]=N2,0.0
N#CC(O)C1=NNC=C=C1,12.3
OC=C=NC1=CNN=C=C1,50.2
N#CC(O)C1=CC#CNN1,55.6

isomer,energy
C=C1B(C)SCC1OC,0.0
C=C1SCC(OC)B1C,23.8
CO[C@@H]1C[C@]12CB(C)S2,26.1
CBCC1=C(OC)CS1,47.4
CO[C@@H]1CS[C@]12CB2C,60.0

isomer,energy
NC(=O)C1=C=C(Cl)C=CCC1,0.0
C=CC1=C(Cl)C/1=C(/C)C(N)=O,22.0
C=CC1C(Cl)=C1C(=C)C(N)=O,22.4

isomer,energy
O[C@@H]1CCS[C@H]1C=C=S,0.0
O[C@@H]1CCS[C@H]1C#CS,13.1
O=CCCSC=C=CS,23.2
O=CCCSCC#CS,24.3
CCSC(C#CS)C=O,24.3
OC(C=C=C=S)CCS,27.5
O/C=C\CSC=C=CS,28.9
OC(C=C=CS)CC=S,30.3

isomer,energy
N#COC=C=C=CCCC=O,0.0
N#COC#CC1=CCCCO1,3.6
C=CCCC(=O)C#COC#N,9.3
C=CC/C=C(\O)C#COC#N,17.2